Calculated barriers (gas phase, electronic energies; closed-shell steps only; ±3 kJ/mol)

reaction, barrier (kJ/mol)
CCC/C(N)=C(\C)OC >> CCCC(=N)C(C)OC  316
CCC/C(N)=C(\C)OC >> C=C=C(N)CCC.CO  322
CCC/C(N)=C(\C)OC >> CC/C=C(\[NH3+])[C-](C)OC  323